Ring opening, calculated (gas phase, no zero-point energy; from a machine-learned potential)

(reaction energy, barrier; eV)
O=C=C=C=C1C=NC1 | C#[N+]CC#CC#C[O-] | 2.21 ± 0.09 | 2.33 ± 0.09
S=C=C1NC2=C1S2 | S=C=C1N[C]C1=S | -1.43 ± 0.02 | 0.15 ± 0.02
CON1ON1/C=N/N | CON([O-])/N=C/N=[NH2+] | -2.25 ± 0.02 | 0.65 ± 0.09
C=NC1(C=N)CN1[SiH3] | C=N[C-](C=N)[N+](=C)[SiH3] | 0.62 ± 0.02 | 1.61 ± 0.03
N#CC1(O)NN1 | N#C[C-](O)[NH+]=N | -0.01 ± 0.02 | 1.66 ± 0.02